Isomers, calculated energies in kcal/mol (gas phase, electronic energies; best shapes found; machine-learned potential, ±0.6 kcal/mol)

| isomer | energy |
|---|---|
| O=C/C=C(/O)CC=S | 0.0 |
| OC1(C=S)C=COC1 | 5.2 |
| O=C/C=C(/C=S)CO | 6.9 |
| CO/C=C\C(=O)C=S | 14.6 |
| C=COCC(=O)C=S | 17.4 |
| S[C@H]1O[C@@]12C=COC2 | 18.5 |
| S=C[C@]12COC[C@H]1O2 | 19.8 |